Isomers, calculated energies in kJ/mol (gas phase, electronic energies; best shapes found; from a machine-learned potential, ±3 kJ/mol)

isomer,energy
CC(=S)C(=N)CCCC=O,0
COC1CCCC(C=S)=N1,13
COC1CCCC(=C=S)N1,57
CCCC(=C=S)/N=C/OC,86

isomer,energy
CC(N)(O)C/C=C(\[O-])O,0
CC(N)([O-])CCC(=O)O,50
[CH2-]C(N)(O)CCC(=O)O,169
CC(N)(O)[CH-]CC(=O)O,173